Easiest reactions found, calculated (gas phase, no zero-point energy; products apart, ions in contact; closed-shell steps only)

From CBN(CC)CC(C)=C=NCl

| product | barrier (kcal/mol) | reaction energy (kcal/mol) |
|---|---|---|
| CBN(CC)CC(C)(Cl)C#N | 22.7 ± 2.1 | -46.8 ± 0.8 |
| CBN(/C=C(\C)C#N)CC.Cl | 24.8 ± 2.1 | -37.5 ± 0.8 |
| C=C(C#N)CN(BC)CC.Cl | 25.6 ± 2.2 | -33.1 ± 0.8 |
| C=C(C)/C=N/Cl.CB=NCC | 53.4 ± 0.8 | 0.0 ± 0.8 |
| C=C.CBNCC(C)=C=NCl | 94.8 ± 0.8 | 19.4 ± 0.8 |

* * *

From CC(N=O)C(N)N

| product | barrier (kcal/mol) | reaction energy (kcal/mol) |
|---|---|---|
| C/C=N\O.N=CN | 27.0 ± 0.5 | -4.7 ± 0.5 |
| C/C(=C\N)N=O.N | 50.9 ± 0.5 | 3.0 ± 0.5 |
| CC(C=N)N=O.N | 57.0 ± 0.5 | 15.1 ± 0.5 |
| C/C(=N/O)C(N)N | 62.8 ± 0.5 | -16.3 ± 0.5 |

* * *

From CC(/C=C/Cl)=C\N

| product | barrier (kcal/mol) | reaction energy (kcal/mol) |
|---|---|---|
| CC([C]N)/C=C/Cl | 65.7 ± 0.5 | 40.0 ± 0.5 |
| CC(C=N)/C=C/Cl | 71.0 ± 0.5 | 5.7 ± 0.5 |
| C#C/C(C)=C/N.Cl | 73.7 ± 0.5 | 31.1 ± 0.5 |

* * *

From C#C/N=C(/NN)SCC

| product | barrier (kcal/mol) | reaction energy (kcal/mol) |
|---|---|---|
| C#CN/C(=N/N)SCC | 49.9 ± 0.6 | 4.9 ± 0.6 |
| C#C[N-]/C(=N\N)[SH+]CC | 50.9 ± 0.7 | 40.4 ± 0.7 |
| C#CNC(=S)NN.C=C | 54.2 ± 0.6 | 16.7 ± 0.6 |
| CCC=C=NC(=S)NN | 58.9 ± 0.7 | -18.3 ± 0.6 |
| C#C/N=C/NN.CC=S | 86.7 ± 2.1 | 25.1 ± 0.6 |

* * *

From O[C@H]1CC[C@H](O)C1S

| product | barrier (kcal/mol) | reaction energy (kcal/mol) |
|---|---|---|
| O.OC1CCC=C1S | 66.2 ± 0.6 | 11.0 ± 0.6 |
| O.O[C@H]1CC=C[C@H]1S | 70.0 ± 0.6 | 13.1 ± 0.6 |
| O=CCCC(O)CS | 84.5 ± 0.6 | 6.7 ± 0.6 |
| CC[C@H](O)[C@H](S)C=O | 86.4 ± 0.6 | 6.5 ± 0.6 |
| O=C1CC[C@H](O)[C@@H]1S.[H][H] | 91.0 ± 0.6 | 19.6 ± 0.6 |

* * *

From NC(Cl)([BH2-][SH+]CBCF)CO

| product | barrier (kcal/mol) | reaction energy (kcal/mol) |
|---|---|---|
| CBCF.NC(Cl)(BS)CO | 37.9 ± 0.8 | -16.5 ± 0.8 |

* * *

From COCOC1=[NH+]C(=O)C(CCl)=C1

| product | barrier (kcal/mol) | reaction energy (kcal/mol) |
|---|---|---|
| C=O.C=O.O=C1[NH+]=CC=C1CCl | 51.0 ± 0.8 | 32.3 ± 0.9 |
| C=O.COC1=[NH+]C(=O)C(CCl)=C1 | 63.1 ± 0.8 | 8.1 ± 0.8 |
| COC/[O+]=C1\C=C(CCl)C(O)=N1 | 63.2 ± 0.9 | 19.2 ± 0.8 |

* * *

From C[C@H]1C=CN[C@@H]1S

| product | barrier (kcal/mol) | reaction energy (kcal/mol) |
|---|---|---|
| C[C@H]1CC=[NH+][C@@H]1[S-] | 31.1 ± 0.5 | 18.2 ± 0.5 |
| C[C@H]1C=C[NH2+][C@@H]1[S-] | 31.8 ± 0.5 | 24.7 ± 0.5 |
| CC1C=CN=C1.S | 41.4 ± 0.5 | 15.5 ± 0.5 |